Computed reactions and their energies (gas phase, electronic energies; products apart; from a machine-learned potential, ±3 kJ/mol)

From CN(S)C([SiH3])N(O)OC=S
1. CN(S)C([SiH3])N=O.O=CS; reaction energy -52 kJ/mol
2. CN(S)/C=N/O.[SiH3]OC=S; reaction energy -218 kJ/mol
3. CN(S)/C([SiH3])=N\O.O=CS; reaction energy -124 kJ/mol
4. CN(S)C([SiH3])N1OC(S)O1; reaction energy 69 kJ/mol

From CC1SN1/C(Cl)=C/Cl
1. CC(=S)/N=C(/Cl)CCl; reaction energy -110 kJ/mol
2. C=CS/N=C(/Cl)CCl; reaction energy -46 kJ/mol